Substituent effects on [R]C=C=C with hydrogen chloride (addition), calculated (gas phase, electronic energies; relative to separate molecules; lowest routes found; ±0.02 eV)

R = methylthio: C=C=CSC.Cl → CS/C=C(\C)Cl

barrier relative to R = H, reaction energy (eV)
acetyl: +0.16, -1.31
H: 0.00, -1.40
4-pyridyl: +0.12, -1.29
trifluoromethyl: +0.25, -1.33
4-(trifluoromethyl)phenyl: +0.11, -1.29
tert-butyl: -0.10, -1.21
dimethylphosphino: -0.17, -1.35
chloro: +0.15, -1.46
silyl: -0.12, -1.28
methylthio: +0.03, -1.35
(R = H: 1.70 eV)